Easiest reactions found, calculated (electronic energies, gas phase; reactants and products apart; closed-shell steps only; machine-learned potential)

CCC/C(=N/N)C(=S)S
→ CCCC(N=N)=C(S)S: energy change 10.2 ± 0.6 kcal/mol; barrier 15.5 ± 0.6 kcal/mol  ([1,5] hydrogen shift)
→ CCCC1=NNC1(S)S: energy change 18.4 ± 0.6 kcal/mol; barrier 44.5 ± 0.7 kcal/mol
→ CCCC(=C=S)N=N.S: energy change 36.6 ± 0.6 kcal/mol; barrier 51.7 ± 0.6 kcal/mol  (loss of hydrogen sulfide)
→ C=CC.NN=C=C(S)S: energy change 50.7 ± 0.6 kcal/mol; barrier 70.1 ± 0.6 kcal/mol  (loss of propene)
→ CC/C=C(\NN)C(=S)S: energy change 9.6 ± 0.6 kcal/mol; barrier 70.4 ± 0.6 kcal/mol  ([1,3] hydrogen shift)
BrC12CN1[C]O2.S=C1C[C-]2[S+]3OC123
→ S=C1CC2([C-]3OC4(Br)CN34)[S+]3OC132: energy change -29.6 ± 4.2 kcal/mol; barrier -3.6 ± 0.9 kcal/mol  (addition)
NC(=C=NO)OO
→ N#CC(=N)OO.O: energy change -57.1 ± 0.5 kcal/mol; barrier 12.5 ± 0.6 kcal/mol  (loss of water)
C=C1CC(=O)C(=O)/C1=C\O
→ C=C1CC(=O)C(O)=C1C=O: energy change -4.7 ± 0.4 kcal/mol; barrier 3.3 ± 0.4 kcal/mol  ([1,5] hydrogen shift)
→ C=C1CC(=O)C(=O)C1C=O: energy change 9.4 ± 0.4 kcal/mol; barrier 64.1 ± 0.5 kcal/mol  ([1,3] hydrogen shift)
CC1SON1C.O/C=N/CO
→ CC(SOC/N=C/O)N(C)O: energy change -26.3 ± 0.8 kcal/mol; barrier 44.0 ± 2.1 kcal/mol
CO[C@H]1CSSC[C@@]1(C)O
→ CC1(O)C=CSSC1.CO: energy change 19.5 ± 0.7 kcal/mol; barrier 70.0 ± 0.7 kcal/mol  (loss of methanol)
→ CO[C@H]1CSS[C@@]1(C)CO: energy change 7.9 ± 0.7 kcal/mol; barrier 72.2 ± 0.7 kcal/mol
→ COC1CSSC=C1C.O: energy change 17.8 ± 0.7 kcal/mol; barrier 74.3 ± 0.7 kcal/mol  (loss of water)
→ CO[C@@H](CS)[C@](C)(O)C=S: energy change 24.2 ± 0.7 kcal/mol; barrier 77.4 ± 2.1 kcal/mol
→ C=C(OC)C(C)(O)CSS: energy change 16.6 ± 0.7 kcal/mol; barrier 85.6 ± 2.1 kcal/mol
→ C.C/C(O)=C\SSCC=O: energy change 16.6 ± 0.7 kcal/mol; barrier 92.3 ± 0.7 kcal/mol  (loss of methane)
→ COC(CSSC)C(C)=O: energy change 10.8 ± 0.7 kcal/mol; barrier 92.9 ± 0.7 kcal/mol
→ C.COC1CSSCC1=O: energy change 13.4 ± 0.7 kcal/mol; barrier 98.0 ± 0.7 kcal/mol  (loss of methane)
→ COCCSSCC(C)=O: energy change 11.2 ± 0.7 kcal/mol; barrier 98.5 ± 0.7 kcal/mol
CC1C=CPC1.NC/C=C/ON
→ C[C@H]1CP[C@H]([C@@H](/C=C\N)ON)C1: energy change -28.5 ± 0.8 kcal/mol; barrier 34.9 ± 0.8 kcal/mol  (addition)
C=NN(SC)C(=C)NCP
→ C=N/N=C(/C)NCP.C=S: energy change 7.9 ± 0.8 kcal/mol; barrier 35.7 ± 0.8 kcal/mol
→ C#N.CS/N=C(/C)NCP: energy change -20.5 ± 0.7 kcal/mol; barrier 37.8 ± 0.7 kcal/mol  (loss of hydrogen cyanide)
→ C=C(/N=N\C)NCP.C=S: energy change 30.8 ± 0.7 kcal/mol; barrier 60.4 ± 0.7 kcal/mol
→ C=NN(SC)/C(C)=N\CP: energy change -0.5 ± 0.7 kcal/mol; barrier 63.2 ± 0.7 kcal/mol  ([1,3] hydrogen shift)
→ C=NNC(=C)NCP.C=S: energy change 19.7 ± 0.7 kcal/mol; barrier 65.8 ± 0.7 kcal/mol